Computed reactions and barriers (gas phase, no zero-point energy; relative to separate molecules; ±0.7 kcal/mol)

NC1O[C:1](=[O:2])O1.SC[NH2:3] → N[C@H]1O[C@:1]([OH:2])([NH:3]CS)O1 (addition): broken N3-H4; formed C1-N3, O2-H4; ΔE = 1 kcal/mol; barrier 37 kcal/mol

NC1O[C:1](=O)[O:2]1.NC[SH:3] → NC[S:3][C:1](=O)OC(N)[OH:2] (two become one): broken C1-O2, S3-H4; formed C1-S3, O2-H4; ΔE = -19 kcal/mol; barrier 46 kcal/mol